Addition: 25 computed examples (gas phase, electronic energies; relative to separate molecules; closed-shell steps only)

barrier in kJ/mol
- C#[N+][O-].COCCN → COCCN/C=N\O: 63 ± 2
- CNSC(=O)O.N=C(O)C(N)=O → CNSC(=O)OC(N)(O)C(=N)O: 67 ± 4
- C=P.COCc1cccs1 → CO/C=C1\SC=CC1PC: 92 ± 3
- Br.COCc1ccco1 → COCC1(Br)C=CCO1: 100 ± 3
- C=CO.COCCC(=O)O → COCCC(=O)OC(C)O: 104 ± 2
- CS/C(S)=N/Cl.FC1=CC1Cl → CSC(=S)N(Cl)[C@@]1(F)C[C@H]1Cl: 124 ± 4
- C=C(C)COC.Cl → COCC(C)(C)Cl: 131 ± 2
- CBC.COCc1ccncc1 → COCC1=CCN=CC1B(C)C: 140 ± 4
- NC(O)SNO.NOC1NC1=O → NO[C@@H]1N[C@@]1(O)N(O)S[C@@H](N)O: 144 ± 4
- COC[SiH3].c1ccoc1 → COC[SiH2]C1C=CCO1: 156 ± 3
- CBC.COCOc1ccccc1 → COCO[C@H]1C=C[C@H](B(C)C)C=C1: 170 ± 4
- BC.COCCc1ccccc1 → CBC1C=CCC(CCOC)=C1: 171 ± 4
- Br.COCc1ccncc1 → COCC1(Br)C=CN=CC1: 173 ± 3
- Br.COCc1ccc(Cl)cc1 → COC[C@@H]1C=CC(Cl)=C[C@H]1Br: 173 ± 4
- CBC.COCCc1ccccc1 → COCCC1=CCC=CC1B(C)C: 177 ± 4
- C#CCOC.CCO → C=C(COC)OCC: 189 ± 1
- C#CCOC.c1c[nH]cn1 → COC=C=CN1C=CNC1: 193 ± 3
- C=P.COCS(C)(=O)=O → C=PO[SH](C)(=O)COC: 231 ± 3
- C=P.COCS(C)(=O)=O → COC=S(C)(=O)OCP: 249 ± 3
- C=CN(C)C.COCCN → COCCNCCN(C)C: 255 ± 3
- COC[SiH3].c1c[nH]cn1 → [SiH3]COCC1N=CCN1: 286 ± 9
- COCC=O.Nc1ccccc1 → COC[C@@H](O)[C@@H]1C=CC=C=C1N: 350 ± 4
- C=CCOC.CCO → COCCCC(C)O: 370 ± 2
- C=CCCOC.CNC → CNCCCCCOC: 395 ± 3
- C=C/C=C/OC.COC → C=CC([CH-][OH+]C)COC: 417 ± 2